Calculated relative energies of isomers, kJ/mol (electronic energies, gas phase; best shapes found)

BOC(C)(C=C)CF  0
BO[C@@H]1[C@H](C)[C@@]1(C)F  24 ± 2
BO[C@@]1(C)[C@@H](C)[C@@H]1F  29 ± 2

O=CC1CC=CC1  0
O=C1[C@@H]2CC[C@H]1C2  34 ± 1
C=CCCC=C=O  75 ± 1

CC(C)CN(C)CC=O  0
CC(C)C[NH+](C)/C=C/[O-]  134 ± 3
CC(C)C[NH+](C)C[C-]=O  233 ± 3

C=CC(=C)C(C)CNC  0
CNCC(C)C1=CCC1  33 ± 3
C[C@@H]1CN(C)[C@H]2CC[C@H]12  60 ± 3

C#CCC(C)(Cl)/N=C/C  0
C#CC(C)(CCl)/N=C/C  20 ± 3
C#CC(C)(CCl)NC=C  47 ± 3
C=CN1C(=C)C1(C)CCl  58 ± 3

C=C[SiH]1CC=NN1  0
C=C[Si@@H]1C[C@H]1N=N  218 ± 2
C=C/[SiH]=C/C=N\N  221 ± 2
C=C[SiH]1C/C1=N/N  236 ± 2

Cl/N=C/CBr  0
ClC1CN1Br  70 ± 1
ClN1CC1Br  100 ± 1
[CH]N(Cl)CBr  156 ± 2

CC1(N)CCBN1  0
CCC(=N)CBN  19 ± 2
CCC1(N)CBN1  89 ± 2

CC(=O)/C(C)=C(O)\N=C(/C)O  0
CC1=C(C)C(=O)NC(O)CO1  7 ± 3
CC1=C(C)C(O)=NC(O)CO1  44 ± 3
CC1=C(O)N=C(O)COC1C  56 ± 3
CC1=C(O)N=CCOC1(C)O  85 ± 3
CC(=O)/C(C)=C(/O)N1CC1O  149 ± 3

C=C1CN(OC(F)(F)F)C(=O)O1  0
O=C(O)N1C/C(=C/F)C(F)(F)O1  24 ± 4
C#CCN(OC(F)(F)F)C(=O)O  96 ± 4
C=C=CO/C(O)=N/OC(F)(F)F  170 ± 4